Reactions found by calculation (electronic energies, gas phase; reactants and products apart; from a machine-learned potential)

OC(Br)[N:1]=[S:2].SC(Cl)[CH2:4]C=[S:3]>>O[C@@H](Br)[N:1]([SH:2])[S:3]/C=[CH:4]/[C@H](S)Cl
broken C4-H5; formed N1-S3, S2-H5
activation energy 12.9 ± 2.1 kcal/mol   ΔE -26.5 ± 2.1 kcal/mol

OC(Br)[N:1]=[S:2].S=CCC(Cl)[SH:3]>>O[C@@H](Br)[NH:1][S:2][S:3][C@H](Cl)CC=S
broken S3-H4; formed N1-H4, S2-S3
activation energy 17.4 ± 2.1 kcal/mol   ΔE -46.0 ± 2.1 kcal/mol

---

O/C=N\[NH2:3].O=[C:1]1N2CC2=COS[S:2]1>>O=[C:1](N1C/C1=C/OS[SH:2])[NH:3]/N=C\O
broken C1-S2, N3-H4; formed C1-N3, S2-H4
activation energy 24.1 ± 0.9 kcal/mol   ΔE -21.7 ± 0.9 kcal/mol

C1=C2CN2[C:2](=[O:1])SSO1.O/[CH:4]=N\[NH2:3]>>O[C@H:4](N=[NH:3])[O:1][C@H:2]1SSOC=C2CN21
broken N3-H5; formed O1-C4, C2-H5
activation energy 52.6 ± 0.9 kcal/mol   ΔE 12.3 ± 0.9 kcal/mol

N/[N:3]=[CH:4]\O.O=C1SSO[CH:1]=C2N1[CH2:2]2>>N[N:3]([CH:1]1OSSC(=O)N2C1=[CH:2]2)[CH2:4]O
broken C2-H5; formed C1-N3, H5-C4
activation energy 53.0 ± 0.9 kcal/mol   ΔE 21.9 ± 1.0 kcal/mol

---

C[C@H]1SP1C[C@H:2]([NH:1]C)[OH:3]>>CC1SP1C[CH:2]=[O:3].C[NH2:1]
broken N1-C2, O3-H4; formed N1-H4
activation energy 37.6 ± 0.6 kcal/mol   ΔE 14.5 ± 0.6 kcal/mol

CN[C@H:1]([OH:2])[CH2:3]P1S[C@@H]1C>>CN/[CH:1]=[CH:3]/P1SC1C.[OH2:2]
broken C1-O2, C3-H4; formed O2-H4
activation energy 52.0 ± 0.6 kcal/mol   ΔE 8.0 ± 0.6 kcal/mol

C[C@H]1SP1C[C@H:2]([NH:1]C)[OH:3]>>CC1SP1C/[CH:2]=[N:1]/C.[OH2:3]
broken N1-H4, C2-O3; formed O3-H4
activation energy 57.3 ± 0.6 kcal/mol   ΔE 9.3 ± 0.6 kcal/mol

CN[C@H](O)[CH2:1][P:2]1[C@@H](C)[S:3]1>>CN[C@H](O)/[CH:1]=[P:2]/[C@@H](C)[SH:3]
broken C1-H4, P2-S3; formed S3-H4
activation energy 59.0 ± 0.6 kcal/mol   ΔE 23.6 ± 0.6 kcal/mol

CN[C@H](O)CP1[S:1][C@@H:2]1[CH3:3]>>CNC(O)CP([SH:1])[CH:2]=[CH2:3]
broken S1-C2, C3-H4; formed S1-H4
activation energy 65.2 ± 0.6 kcal/mol   ΔE 8.0 ± 0.6 kcal/mol

---

N[C:1]1=[N:2][O:3][CH:4]2C=[C:5]2[CH2:6]1>>C([CH:4]=[O:3])=[C:5]=[CH2:6].N[C:1]#[N:2]
broken C1-C6, N2-O3, C4-C5
activation energy 27.3 ± 0.6 kcal/mol   ΔE -41.7 ± 0.6 kcal/mol

C1=C2CC([NH2:1])=[N:2]OC12>>C1=C2CC(=[NH:1])[NH:2]OC12
broken N1-H3; formed N2-H3
activation energy 47.2 ± 0.6 kcal/mol   ΔE 6.1 ± 0.6 kcal/mol

N[C:1]1=N[O:2][CH:3]2C=[C:4]2C1>>N[C:1]1(N=[O:2])C[C:4]12C=[CH:3]2
broken O2-C3; formed C1-C4
activation energy 49.0 ± 0.6 kcal/mol   ΔE 33.4 ± 0.6 kcal/mol

NC1=N[O:1][CH:2]2C=C2[CH2:3]1>>N/C(=N/[OH:1])[CH:3]=C1C=[CH:2]1
broken O1-C2, C3-H4; formed O1-H4
activation energy 50.9 ± 0.7 kcal/mol   ΔE 0.9 ± 0.6 kcal/mol

N[C:1]1=N[O:2][CH:3]2C(=[CH:4]2)C1>>N[C@@:1]1(N=[O:2])CC2=[CH:3][C@@H:4]21
broken O2-C3; formed C1-C4
activation energy 66.2 ± 0.6 kcal/mol   ΔE 56.2 ± 0.6 kcal/mol

N[C:1]1=N[O:2][CH:3]2C(=[CH:4]2)C1>>N[C@@:1]1(N=[O:2])CC2=[CH:3][C@H:4]21
broken O2-C3; formed C1-C4
activation energy 67.9 ± 0.6 kcal/mol   ΔE 56.3 ± 0.6 kcal/mol

---

OC#C[C@@]1([C@H:2]([NH2:1])[OH:3])CNP1>>OC#CC1([CH:2]=[O:3])CNP1.[NH3:1]
broken N1-C2, O3-H4; formed N1-H4
activation energy 38.8 ± 0.7 kcal/mol   ΔE 11.0 ± 0.7 kcal/mol

N[C@H:1]([OH:2])[C@:3]1(C#[C:4]O)CNP1>>N[CH:1]=[O:2].O[CH:4]=C=[C:3]1CNP1
broken C1-C3, O2-H5; formed C4-H5
activation energy 44.6 ± 0.7 kcal/mol   ΔE -4.5 ± 0.7 kcal/mol

---

O=C1CCC([NH2:1])=[N:2]1>>O=C1CCC(=[NH:1])[NH:2]1
broken N1-H3; formed N2-H3
activation energy 48.7 ± 0.5 kcal/mol   ΔE -2.7 ± 0.5 kcal/mol

NC1=NC(=[O:1])[CH2:2]C1>>NC1=NC([OH:1])=[CH:2]C1
broken C2-H3; formed O1-H3
activation energy 75.7 ± 0.5 kcal/mol   ΔE 18.1 ± 0.5 kcal/mol

NC1=[N:1]C(=O)C[CH2:2]1>>NC1=[CH:2]CC(=O)[NH:1]1
broken C2-H3; formed N1-H3
activation energy 87.4 ± 0.5 kcal/mol   ΔE 9.0 ± 0.5 kcal/mol

O=C1C[CH2:3][C:2]([NH2:1])=N1>>O=C(C[CH3:3])N=[C:2]=[NH:1]
broken N1-H4, C2-C3; formed C3-H4
activation energy 94.4 ± 0.5 kcal/mol   ΔE 22.8 ± 0.5 kcal/mol

NC1=NC(=[O:1])C[CH2:2]1>>NC1=[CH:2]CC([OH:1])=N1
broken C2-H3; formed O1-H3
activation energy 103.0 ± 0.5 kcal/mol   ΔE 18.1 ± 0.5 kcal/mol

---

NC(N)(Br)[N:3]=[S:4].OC=[C:1]=C=[S:2]>>NC(N)(Br)[N:3]1/[C:1](=C\O)[C][S:2][S:4]1
formed C1-N3, S2-S4
activation energy 5.5 ± 2.1 kcal/mol   ΔE -34.0 ± 2.1 kcal/mol

---

C[C:3](F)(C=[S:4])[CH2:2][CH3:1]>>C/[C:3](F)=C/[SH:4].[CH2:1]=[CH2:2]
broken C1-H5, C2-C3; formed S4-H5
activation energy 52.2 ± 0.5 kcal/mol   ΔE 27.6 ± 0.5 kcal/mol

CC[C:1](C=S)([CH3:2])[F:3]>>CC[C:1](C=S)=[CH2:2].[FH:3]
broken C1-F3, C2-H4; formed F3-H4
activation energy 59.5 ± 0.5 kcal/mol   ΔE 11.3 ± 0.5 kcal/mol

C[CH2:1][C:2](C)(C=S)[F:3]>>C/[CH:1]=[C:2](\C)C=S.[FH:3]
broken C1-H4, C2-F3; formed F3-H4
activation energy 60.1 ± 0.5 kcal/mol   ΔE 8.3 ± 0.5 kcal/mol

CC[C:1](C)([F:2])[CH:3]=S>>CC[C:1](C)=[C:3]=S.[FH:2]
broken C1-F2, C3-H4; formed F2-H4
activation energy 67.3 ± 0.5 kcal/mol   ΔE 15.2 ± 0.5 kcal/mol

CC(F)(C[CH3:1])[CH:2]=[S:3]>>C[C@@]1(F)C[CH2:1][C@@H:2]1[SH:3]
broken C1-H4; formed C1-C2, S3-H4
activation energy 73.1 ± 0.5 kcal/mol   ΔE 2.4 ± 0.5 kcal/mol